Computed reactions, easiest found (gas phase, no zero-point energy; reactants and products apart; closed-shell steps only)

Start: C=C=C(C)Cl.FC1C2=C1N2
  C=C(Cl)C(=C)[C@]12N[C@@H]1[C@H]2F   barrier 41 ± 3 kJ/mol, reaction energy -378 ± 3 kJ/mol
  C#C[C@](C)(Cl)[C@@]12N[C@@H]1[C@H]2F   barrier 49 ± 3 kJ/mol, reaction energy -326 ± 3 kJ/mol

Start: N=CC#CSC(=N)O
  N=C=O.N=CC=C=S   barrier 128 ± 3 kJ/mol, reaction energy -65 ± 2 kJ/mol
  N=CC#CSC(N)=O   barrier 146 ± 2 kJ/mol, reaction energy -64 ± 2 kJ/mol
  N#CO.N=CC=C=S   barrier 163 ± 2 kJ/mol, reaction energy 38 ± 2 kJ/mol
  N=C(O)NC=C=C=S   barrier 243 ± 2 kJ/mol, reaction energy -65 ± 2 kJ/mol

Start: C=C1POCOP1
  CC(=P)POC=O   barrier 209 ± 2 kJ/mol, reaction energy 15 ± 2 kJ/mol
  C1OPC2CP2O1   barrier 241 ± 9 kJ/mol, reaction energy -9 ± 2 kJ/mol
  C=C1[PH]2=[PH]1O2.C=O   barrier 252 ± 2 kJ/mol, reaction energy 138 ± 2 kJ/mol
  CC1=POCOP1   barrier 266 ± 2 kJ/mol, reaction energy -36 ± 2 kJ/mol
  C=C(P)P=O.C=O   barrier 272 ± 2 kJ/mol, reaction energy 139 ± 2 kJ/mol
  C=C(P=O)POC   barrier 277 ± 2 kJ/mol, reaction energy 23 ± 2 kJ/mol
  P=C1COCOP1   barrier 319 ± 2 kJ/mol, reaction energy 74 ± 2 kJ/mol

Start: CC(=S)CCF.SCC1=CCO1
  C[C@]1(CCF)S[C@@]2(CS)OC[C@H]21   barrier 58 ± 4 kJ/mol, reaction energy -131 ± 4 kJ/mol
  CC(S)(CCF)SCC1=CCO1   barrier 117 ± 4 kJ/mol, reaction energy -68 ± 4 kJ/mol
  C=C(CCF)S[C@H]1CO[C@@H]1CS   barrier 122 ± 4 kJ/mol, reaction energy -99 ± 4 kJ/mol

Start: CCOC(O)C#CF
  CC=O.OC=C=CF   barrier 164 ± 3 kJ/mol, reaction energy -29 ± 2 kJ/mol
  CCO.O=CC#CF   barrier 194 ± 2 kJ/mol, reaction energy 56 ± 2 kJ/mol
  CCOC(F)=C=CO   barrier 220 ± 2 kJ/mol, reaction energy -72 ± 2 kJ/mol
  CCOC=C=C(O)F   barrier 223 ± 2 kJ/mol, reaction energy -82 ± 2 kJ/mol
  C#CF.CCOC=O   barrier 255 ± 2 kJ/mol, reaction energy -7 ± 2 kJ/mol

Start: CNO/C(C)=C(/C)CCl
  C=N.CC(=O)C(C)CCl   barrier 104 ± 3 kJ/mol, reaction energy -125 ± 3 kJ/mol

Start: B[C@H]1C[C@H]1N.OC(O)C1=NC1
  C[N+]1=C(C(O)O)N[C@@H]2C[C@@H]2[BH2-]1   barrier 252 ± 3 kJ/mol, reaction energy -331 ± 3 kJ/mol

Start: C=C1COC(C(C)=O)O1
  CC1=COCC(=O)CO1   barrier 198 ± 2 kJ/mol, reaction energy 27 ± 2 kJ/mol
  CC(=O)C=O.O=C1CC1   barrier 240 ± 2 kJ/mol, reaction energy 142 ± 2 kJ/mol
  C=C1O[C@]2(C)CO[C@H]1O2   barrier 284 ± 8 kJ/mol, reaction energy -2 ± 2 kJ/mol
  C=C1COC(C(=C)O)O1   barrier 298 ± 2 kJ/mol, reaction energy 39 ± 2 kJ/mol
  C=C1CO/C(=C(/C)O)O1   barrier 326 ± 2 kJ/mol, reaction energy 42 ± 2 kJ/mol
  C[C@H]1OCC2=CO[C@H]1O2   barrier 338 ± 2 kJ/mol, reaction energy 168 ± 2 kJ/mol

Start: CC(F)C(O)=S.O=C(O)CS
  C[C@H](F)[C@H](O)SSCC(=O)O   barrier 258 ± 3 kJ/mol, reaction energy -63 ± 3 kJ/mol

Start: C=C=C=C(C#CC)CC=S
  CC1=C=C(CC=S)C#CC1   barrier 238 ± 3 kJ/mol, reaction energy 199 ± 3 kJ/mol

Start: CCPCSN(O)C(=O)OC
  C=PCC.COC(=O)[NH+](O)[S-]   barrier 191 ± 3 kJ/mol, reaction energy 183 ± 3 kJ/mol
  CCPC/[S+]=N\C([O-])(O)OC   barrier 226 ± 3 kJ/mol, reaction energy 101 ± 3 kJ/mol
  CCPCS.COC(=O)N=O   barrier 239 ± 3 kJ/mol, reaction energy 130 ± 3 kJ/mol
  CCP1CSN(O)C(OC)O1   barrier 268 ± 4 kJ/mol, reaction energy 2 ± 3 kJ/mol
  CC[PH]1(CO)OC(OC)=NS1   barrier 285 ± 3 kJ/mol, reaction energy -157 ± 3 kJ/mol

Start: CCC(C)(O)/C(C)=C(/C)CCl
  C/C=C(C)/C(C)=C(/C)CCl.O   barrier 297 ± 3 kJ/mol, reaction energy 44 ± 3 kJ/mol
  CC/C(C)=C(C)\C(C)=C\Cl.O   barrier 317 ± 3 kJ/mol, reaction energy 48 ± 3 kJ/mol
  C/C=C(\C)CCl.CCC(C)=O   barrier 341 ± 3 kJ/mol, reaction energy 28 ± 3 kJ/mol
  CC.CC(=O)/C(C)=C(/C)CCl   barrier 365 ± 3 kJ/mol, reaction energy 35 ± 3 kJ/mol
  C.CCC(=O)/C(C)=C(/C)CCl   barrier 377 ± 3 kJ/mol, reaction energy 24 ± 3 kJ/mol